[R]C=N with formonitrile oxide ([3+2] cycloaddition): calculated barriers against R (electronic energies, gas phase; relative to separate molecules; lowest routes found; from a machine-learned potential, ±0.5 kcal/mol)

R = methoxymethyl: C#[N+][O-].COCC=N → COCC1NC=NO1

R,barrier / kcal/mol,reaction energy / kcal/mol
mercapto,13,-39
hydroxymethyl,12,-42
methoxycarbonyl,8,-41
silyl,7,-41
bromo,15,-45
difluoromethyl,11,-43
methoxy,18,-39
H,10,-42
dimethylphosphino,10,-41
2-furyl,11,-38
formyl,8,-41
methoxymethyl,10,-42
phenyl,13,-38
acetamido,15,-37